Easiest calculated reactions found for O=C1C=CC(=O)N1, by partner (gas phase, no zero-point energy; relative to the pair in contact; products in contact; closed-shell steps only; ±0.7 kcal/mol)

| partner | products | barrier (kcal/mol) | reaction energy (kcal/mol) |
|---|---|---|---|
| dihydrogen phosphate | O=C1C=CC([O-])=N1.O=P(O)(O)O | 0.7 | -1.1 |
| hydroperoxide ion | O=C1C=C=C([O-])N1.OO | 1.3 | -3.5 |
| azide ion | O=C1C=CC([O-])=N1.[N-]=[N+]=N | 2.1 | 0.9 |
| nitrite | O=C1C=CC([O-])=N1.O=NO | 2.7 | 2.3 |
| nitronium | O=C(/C=C\[N+](=O)[O-])NC#[O+] | 37.4 | 4.9 |
| bromide | N=C([O-])/C=C\C(=O)Br | 56.7 | 46.5 |